Isomers, calculated energies in kJ/mol (gas phase, electronic energies; best shapes found; from a machine-learned potential, ±2 kJ/mol)

isomer,energy
NCp1osocc1S,0
NCP1=[O+]SOCC=1[S-],3
N/C=P/C(S)=C\OSO,93
S[C-]1C2[NH2+]CP1OSO2,132

---

isomer,energy
CC(=S)/C(O)=C(/C)N,0
CC(=N)C(O)C(C)=S,24
C=C1SN[C@@H](C)[C@H]1O,46
C=C([S-])C(O)C(C)=[NH2+],101

---

isomer,energy
C=NC(O)(CCC)CCO,0
CCCC(=O)N(C)OCC,86
CCCC1(O)CCON1C,114

---

isomer,energy
C=C/C(N)=P/C,0
CP1CC=C1N,1
C=C/C(N)=P\C,13
CPCC=C=N,55
C[PH]12CC1C2=N,171

---

isomer,energy
N=CNC/C=C\S,0
N=CC(C=S)CN,28
N[C@@H]1NC[C@@H]1C=S,61
N/C=[NH+]\C/C=C/[S-],73

---

isomer,energy
C/N=C/C=C(C)C,0
C/N=C\C=C(C)C,14
CN1C=CC1(C)C,89

---

isomer,energy
C/C=C1\[C@H](O)N=C(C)[C@@H]1C,0
CC#C[C@@H](C)[C@H](C)NC=O,48
CC#C[C@@H](C)[C@H](C)/N=C/O,102
CC=C=C(C)C(O)/N=C\C,150

---

isomer,energy
C=C(N)CC(=O)O,0
N=C1CC(O)(O)C1,119
C=C1CC(O)(O)N1,123

---

isomer,energy
C=C=CC1=NN=CCC1,0
CC#CC1=CCCN=N1,41
CC#C[C@@]12C[C@@H]1CN=N2,58
C=C=C=C1CCCN=N1,90

---

isomer,energy
CN(C)C(C=O)(CBr)N(C)[SiH3],0
CN(C)[C@@]1(N(C)[SiH3])CO[C@H]1Br,70
CN([SiH3])[C@]1([NH+](C)C)[CH-]O[C@H]1Br,317